Calculated reactions (gas phase, no zero-point energy; closed-shell steps only; machine-learned potential)

reaction, barrier (kcal/mol)
CC#CC#CP(N)C(S)SC>>CC#CC#CP(=[NH2+])=C[S-].CS  39.5 ± 0.8
CC#CC#CP(N)C(S)SC>>CC#CC=C=PN.CSC=S  41.0 ± 0.8
CC#CC#CP(N)C(S)SC>>CSC1SC(C)=C=C=CP1N  59.4 ± 0.8
CC#CC#CP(N)C(S)SC>>CC#C[CH-]C1=P2(N)C(SC)[S+]12  61.3 ± 0.8
CC#CC#CP(N)C(S)SC>>C#CC#CC.CSC(S)P=N  76.0 ± 0.8
CC#CC#CP(N)C(S)SC>>C=C=C=C=CP(N)C(S)SC  84.8 ± 0.8
C=C[C@@](S)(C(=C)C)[C@@](C)(F)Cl>>C=CC(S)(C(=C)C)C(=C)F.Cl  48.9 ± 0.8
C=C[C@@](S)(C(=C)C)[C@@](C)(F)Cl>>C[C@](F)(Cl)[C@@]1(S)[C@@H]2CC[C@@]21C  54.2 ± 2.2
C=C[C@@](S)(C(=C)C)[C@@](C)(F)Cl>>C=C(F)Cl.C=CC(S)=C(C)C  62.1 ± 0.8
C=C[C@@](S)(C(=C)C)[C@@](C)(F)Cl>>C=CC(S)(C(=C)C)C(=C)Cl.F  68.7 ± 0.8
CC(C)CC=C=N/C=C\O>>CC(C)/C=C\C1=NC1CO  71.1 ± 0.7